Computed reactant, transition state and product (gas phase, electronic energies; from a machine-learned potential, ±0.6 kcal/mol)

O/C(P)=C1/CCOC1 → C=C(CCO)C(=O)P

Start (Å)
O -2.03 -0.17 -1.68
C -1.08 -0.72 -0.84
P -1.16 -2.54 -0.93
C -0.32 0.02 -0.03
C 0.74 -0.46 0.93
C 1.43 0.85 1.29
O 0.40 1.83 1.24
C -0.39 1.52 0.10
H -2.08 0.78 -1.53
H 0.17 -2.78 -0.55
H -0.89 -2.63 -2.31
H 0.30 -0.91 1.82
H 1.43 -1.18 0.48
H 2.21 1.09 0.55
H 1.86 0.87 2.29
H -1.39 1.90 0.29
H 0.02 2.02 -0.79

Saddle point (Å), 47.6 kcal/mol above the start
O -0.90 0.37 -1.79
C -0.91 -0.56 -0.91
P -0.96 -2.29 -1.53
C -0.91 -0.25 0.48
C 0.45 -0.48 1.11
C 1.26 0.69 0.47
O 0.27 1.67 -0.05
C -1.07 1.19 0.64
H -0.10 1.28 -1.00
H -0.45 -2.90 -0.37
H 0.27 -2.26 -2.24
H 0.44 -0.39 2.20
H 0.91 -1.44 0.85
H 1.85 0.37 -0.38
H 1.88 1.25 1.16
H -1.00 1.58 1.65
H -1.85 1.68 0.05

Product (Å), -3.8 kcal/mol from the start
O 0.18 0.05 -1.85
C -0.57 -0.49 -1.05
P -1.84 -1.73 -1.64
C -0.58 -0.12 0.39
C 0.71 0.14 1.12
C 1.76 0.96 0.36
O 1.23 2.16 -0.17
C -1.77 0.01 0.99
H 0.78 1.90 -0.98
H -1.51 -2.74 -0.71
H -1.03 -2.22 -2.68
H 0.47 0.64 2.05
H 1.17 -0.82 1.38
H 2.21 0.36 -0.43
H 2.54 1.24 1.06
H -1.84 0.35 2.02
H -2.70 -0.20 0.47

Bond lengths, start to saddle to product (Å; atoms in order): O1–H9 0.96, 1.44, 2.14; O7–C8 1.42, 1.58, 3.87; O7–H9 3.87, 1.09, 0.96